Computed reactions, easiest found (gas phase, electronic energies; products apart; closed-shell steps only; machine-learned potential)

C=CC1=N[C@H](OC)[C@H]1C

| product | reaction energy (eV) | barrier (eV) | kind |
|---|---|---|---|
| C=CC(=C\C)/N=C/OC | -0.49 ± 0.03 | 1.22 ± 0.03 | ring opening |
| C=C[C@H]1N=C[C@H]1C.C=O | +0.96 ± 0.03 | 2.45 ± 0.03 | loss of formaldehyde |
| C=CC(N=C=CC)OC | +0.51 ± 0.03 | 2.61 ± 0.03 |  |
| C/C=C/OC.C=CC#N | +0.17 ± 0.03 | 2.87 ± 0.03 | retro-[2+2] cycloaddition |
| COC/C=C1\N=CC1C | +0.48 ± 0.03 | 3.80 ± 0.03 | [1,5] shift of a group |


C=C(C)C[SiH2]C

| product | reaction energy (eV) | barrier (eV) | kind |
|---|---|---|---|
| C=C(C)C.C=[SiH2] | +2.27 ± 0.02 | 2.47 ± 0.02 |  |
| C#CC.C[SiH2]C | +1.50 ± 0.02 | 5.06 ± 0.02 |  |


CC(O)C=C=NC(C)(N)N

| product | reaction energy (eV) | barrier (eV) | kind |
|---|---|---|---|
| CC(=N)N.CC(O)CC#N | -0.80 ± 0.03 | 0.57 ± 0.03 |  |
| CC(=N)N.CC(O)C=C=N | +0.38 ± 0.03 | 2.41 ± 0.03 |  |
| C=C=NC(C)(N)N.CC=O | +0.64 ± 0.03 | 2.69 ± 0.03 | loss of acetaldehyde |
| C=CC=C=NC(C)(N)N.O | +0.47 ± 0.03 | 2.90 ± 0.03 | loss of water |


O=CCC(O)c1cccs1

| product | reaction energy (eV) | barrier (eV) | kind |
|---|---|---|---|
| C=CO.O=Cc1cccs1 | +0.88 ± 0.03 | 1.58 ± 0.03 |  |
| C=COC1C=CS/C1=C\O | +1.57 ± 0.03 | 2.38 ± 0.03 | [3,3] sigmatropic shift |
| O[C@H]1C[C@@H](c2cccs2)O1 | +0.49 ± 0.03 | 2.38 ± 0.03 |  |
| C=C(O)c1cccs1.C=O | +1.15 ± 0.03 | 2.79 ± 0.03 | loss of formaldehyde |
| O/C=C\C(O)c1cccs1 | +0.50 ± 0.03 | 3.18 ± 0.03 | [1,3] hydrogen shift |
| O=CCC=O.c1ccsc1 | +0.82 ± 0.03 | 3.52 ± 0.03 |  |


S[C@H]1CON2CCNS[C@H]12

| product | reaction energy (eV) | barrier (eV) | kind |
|---|---|---|---|
| OC[C@H](S)[C@@H]1N=CCNS1 | -1.11 ± 0.03 | 2.82 ± 0.03 |  |
| N=CCN1OC[C@H](S)[C@H]1S | +0.24 ± 0.03 | 3.05 ± 0.09 |  |
| C=[NH+][S-].SC1C=NCOC1 | +0.19 ± 0.03 | 3.16 ± 0.10 |  |
| C1=C2SNCCN2OC1.S | +0.76 ± 0.03 | 3.49 ± 0.09 | loss of hydrogen sulfide |


CC(=C=CN)PO

| product | reaction energy (eV) | barrier (eV) | kind |
|---|---|---|---|
| CC(/C=C\N)=[PH+]/[O-] | -0.62 ± 0.02 | 1.15 ± 0.02 | [1,4] hydrogen shift |
| CC(/C=C/N)=[PH+]/[O-] | -0.49 ± 0.02 | 1.34 ± 0.02 | [1,4] hydrogen shift |
| CC(/C=C/N)=P\O | -0.94 ± 0.02 | 1.57 ± 0.02 | [1,3] hydrogen shift |
| C/C(=C\C=N)PO | -0.63 ± 0.02 | 2.34 ± 0.02 | [1,3] hydrogen shift |


C[C@H]1P[C@]1(C)O

| product | reaction energy (eV) | barrier (eV) | kind |
|---|---|---|---|
| CC(=O)C(C)P | -0.56 ± 0.02 | 1.53 ± 0.02 |  |
| C=C(O)C(C)P | -0.01 ± 0.02 | 2.40 ± 0.02 |  |
| CC1=PC1C.O | +0.84 ± 0.02 | 2.47 ± 0.02 | loss of water |
| C=CC(C)(O)P | +0.26 ± 0.02 | 2.67 ± 0.02 |  |
| CC1=[PH]=C1C.O | +0.99 ± 0.02 | 3.21 ± 0.02 | loss of water |
| C=C1PC1C.O | +0.96 ± 0.02 | 3.41 ± 0.02 | loss of water |


CSc1ccccc1

| product | reaction energy (eV) | barrier (eV) | kind |
|---|---|---|---|
| C=[S+][C-]1C=CC=CC1 | +2.41 ± 0.02 | 3.65 ± 0.09 | [1,4] hydrogen shift |
| C1=CC2(C=CC1)CS2 | +1.19 ± 0.02 | 3.85 ± 0.02 |  |
| C=S.c1ccccc1 | +1.19 ± 0.02 | 3.86 ± 0.09 |  |
| CSC1=C=CC=CC1 | +3.07 ± 0.02 | 4.63 ± 0.02 |  |